Easiest reactions found, calculated (gas phase, no zero-point energy; products apart; machine-learned potential)

CN(N=S)C(=S)CF
- C/N=C(\CF)SN=S: barrier 1.24 ± 0.02 eV   ΔE 0.00 ± 0.09 eV
- CN(N=S)/C(S)=C/F: barrier 1.38 ± 0.03 eV   ΔE 0.22 ± 0.02 eV
- CN(N=S)/C(S)=C\F: barrier 2.51 ± 0.02 eV   ΔE 0.21 ± 0.02 eV
- CSC1(CF)N=NS1: barrier 2.75 ± 0.03 eV   ΔE -0.07 ± 0.03 eV
- CS/C(CF)=N/N=S: barrier 2.78 ± 0.02 eV   ΔE 0.09 ± 0.09 eV
- CN1N2SC1(CF)S2: barrier 2.82 ± 0.02 eV   ΔE 2.31 ± 0.02 eV

---

CO/C(=C/C(C)=O)C(F)=S
- COC1=CC(C)=[O+]C1(F)[S-]: barrier 0.43 ± 0.03 eV   ΔE 0.34 ± 0.03 eV
- COC1=C(F)S[C@]2(C)O[C@H]12: barrier 1.55 ± 0.03 eV   ΔE 0.75 ± 0.03 eV
- C=C1C=C(OC)C(F)(S)O1: barrier 1.75 ± 0.03 eV   ΔE -0.07 ± 0.03 eV
- COC(=C=C(C)O)C(F)=S: barrier 2.70 ± 0.03 eV   ΔE 0.89 ± 0.03 eV
- C=O.CC(=O)C=C=C(F)S: barrier 2.84 ± 0.03 eV   ΔE 1.50 ± 0.03 eV
- C/C(O)=C/C1(C(F)=S)CO1: barrier 2.84 ± 0.03 eV   ΔE 0.44 ± 0.03 eV
- C=C(O)/C=C(/OC)C(F)=S: barrier 3.01 ± 0.03 eV   ΔE 0.54 ± 0.03 eV
- COC1=C(F)SCC(=O)C1: barrier 3.15 ± 0.03 eV   ΔE -0.23 ± 0.03 eV

---

C=C(PC(C)C)C(=O)Cl
- C=CC.CC(=P)C(=O)Cl: barrier 2.10 ± 0.03 eV   ΔE 1.17 ± 0.03 eV
- C=C1C(=O)P1C(C)C.Cl: barrier 2.26 ± 0.03 eV   ΔE 1.84 ± 0.03 eV
- C=C(Cl)PC(C)C.[C-]#[O+]: barrier 2.91 ± 0.03 eV   ΔE 0.49 ± 0.03 eV
- CC(C)/P=C1/CC1(O)Cl: barrier 3.08 ± 0.03 eV   ΔE 1.53 ± 0.03 eV
- C=C(C=O)P(Cl)C(C)C: barrier 3.14 ± 0.03 eV   ΔE -0.43 ± 0.03 eV
- C=C(Cl)C(=O)PC(C)C: barrier 3.68 ± 0.03 eV   ΔE 0.41 ± 0.03 eV
- C[C@H]1CC[C@H](C(=O)Cl)P1: barrier 3.80 ± 0.03 eV   ΔE -0.79 ± 0.03 eV
- C.C=C(/P=C/C)C(=O)Cl: barrier 4.05 ± 0.03 eV   ΔE 0.88 ± 0.03 eV

---

CCP(CC)/C(=C/F)C(C)C
- C=C.CC/P=C(\CF)C(C)C: barrier 2.36 ± 0.03 eV   ΔE 1.45 ± 0.03 eV